Calculated reactions, lowest barriers found (gas phase, no zero-point energy; relative to separate molecules; products in contact; closed-shell steps only; machine-learned potential, ±0.7 kcal/mol)

**Clc1ccc[nH]1.NN**

| product | barrier (kcal/mol) | reaction energy (kcal/mol) |
|---|---|---|
| Clc1ccc[n-]1.N[NH3+] | 19.9 | +17.1 |
| NN[C@H]1C=CN[C@@H]1Cl | 65.7 | -1.1 |

---

**C=CCc1ccc[nH]1.NN**

| product | barrier (kcal/mol) | reaction energy (kcal/mol) |
|---|---|---|
| NNCCCc1ccc[nH]1 | 57.3 | -19.1 |
| C=CCC1=CCC(NN)N1 | 63.5 | -1.4 |
| C=CCC1(NN)CC=CN1 | 67.6 | +0.9 |

---

**CS(=O)c1ccc[nH]1.NN**

| product | barrier (kcal/mol) | reaction energy (kcal/mol) |
|---|---|---|
| C[S+](O)[C-]1NC=CC1NN | 44.2 | +29.5 |

---

**[N-]=[N+]=N.c1c[nH]c(-c2ccncc2)c1**

| product | barrier (kcal/mol) | reaction energy (kcal/mol) |
|---|---|---|
| C1=N[C@H]2NN=N[C@H]2C(c2ccc[nH]2)=C1 | 30.1 | -0.3 |
| C1=C(c2ccncc2)N[C@H]2N=NN[C@@H]12 | 30.8 | -4.0 |
| [N-]=[N+]=NC1C=C(c2ccncc2)NC1 | 30.9 | +5.7 |
| C1=C[C@H]2N=NN[C@@]2(c2ccncc2)N1 | 31.3 | -1.3 |
| [N-]=[N+]=N[C@H]1C=NC=C[C@@H]1c1ccc[nH]1 | 50.8 | +19.2 |

---

**Nc1ccc(-c2ccc[nH]2)cc1.[N-]=[N+]=N**

| product | barrier (kcal/mol) | reaction energy (kcal/mol) |
|---|---|---|
| Nc1ccc(C2=C[C@H]3NN=N[C@H]3N2)cc1 | 30.0 | -5.9 |
| [N-]=[N+]=N[C@H]1C=CN[C@@H]1c1ccc(N)cc1 | 33.6 | +8.0 |
| N[C@]12C=CC(c3ccc[nH]3)=C[C@H]1N=NN2 | 38.6 | +10.1 |

---

**N#CCc1ccc[nH]1.[N-]=[N+]=N**

| product | barrier (kcal/mol) | reaction energy (kcal/mol) |
|---|---|---|
| N#CC[C@]12NC=C[C@H]1N=NN2 | 29.6 | -5.2 |
| N#CCC1=CC(N=[N+]=[N-])CN1 | 30.1 | +4.7 |
| N#CCC1=C[C@H]2NN=N[C@H]2N1 | 31.2 | -5.0 |
| N#CC[C@]12C=C[C@H](N1)[N+](=N)[N-]2 | 41.9 | +29.4 |

---

**Br.NC(=O)c1ccc[nH]1**

| product | barrier (kcal/mol) | reaction energy (kcal/mol) |
|---|---|---|
| NC(=O)C1=CCC=[NH+]1.[Br-] | 23.0 | +8.4 |
| NC(=O)[C@H]1C=C[C@H](Br)N1 | 25.4 | +6.5 |
| NC(=O)C1=CCC(Br)N1 | 30.3 | +3.7 |

---

**Br.Clc1ccc(-c2ccc[nH]2)cc1**

| product | barrier (kcal/mol) | reaction energy (kcal/mol) |
|---|---|---|
| Clc1ccc(C2=[NH+]CC=C2)cc1.[Br-] | 12.3 | -0.2 |
| Clc1ccc([C@H]2NC=C[C@@H]2Br)cc1 | 25.7 | +6.4 |
| ClC1=CC=C(c2ccc[nH]2)CC1Br | 39.7 | +9.4 |
| ClC1=C[C@H](Br)[C@@H](c2ccc[nH]2)C=C1 | 49.3 | +15.2 |

---

**Br.CN(C)c1ccc[nH]1**

| product | barrier (kcal/mol) | reaction energy (kcal/mol) |
|---|---|---|
| C[N+](C)=C1CC=CN1.[Br-] | -0.2 | -9.7 |
| C[N+](C)=C1C=CCN1.[Br-] | 1.3 | -15.2 |
| CN(C)C1=CCC(Br)N1 | 15.7 | -4.6 |

---

**Br.N#Cc1ccc[nH]1**

| product | barrier (kcal/mol) | reaction energy (kcal/mol) |
|---|---|---|
| N=C(Br)c1ccc[nH]1 | 21.0 | -9.7 |
| N#CC1=CCC(Br)N1 | 28.3 | +3.2 |
| N#CC1=CC(Br)CN1 | 32.5 | +6.8 |
| N#CC1(Br)CC=CN1 | 32.6 | +9.0 |
| N=C=C1NC=CC1Br | 39.8 | +33.7 |

---

**Br.O=Cc1ccc[nH]1**

| product | barrier (kcal/mol) | reaction energy (kcal/mol) |
|---|---|---|
| OC(Br)c1ccc[nH]1 | 10.5 | -5.1 |
| O=CC1(Br)C=CCN1 | 25.2 | +10.1 |
| O=CC1=CCC(Br)N1 | 25.8 | +4.0 |
| O=CC1(Br)CC=CN1 | 26.1 | +9.5 |
| O=C[C@H]1C=C[C@H](Br)N1 | 26.3 | +11.4 |

---

**Br.c1c[nH]c(C2CCC2)c1**

| product | barrier (kcal/mol) | reaction energy (kcal/mol) |
|---|---|---|
| C1=CC(C2CCC2)=[NH+]C1.[Br-] | 9.7 | -1.4 |
| BrC1(C2CCC2)CC=CN1 | 14.1 | -1.6 |